Calculated reaction energies (gas phase, electronic energies; relative to separate molecules; ±4 kJ/mol)

product, reaction energy (kJ/mol)

From C=C1CC=NC1.NCN/N=C\Cl
C=C1C=CN(C(Cl)NNCN)C1	-38  (addition)
CC1(N(CN)/N=C\Cl)CC=NC1	-62  (addition)
CC1(NCN/N=C\Cl)CC=NC1	-77  (addition)